Computed reactions, easiest found (electronic energies, gas phase; products apart; ±0.6 kcal/mol)

product, barrier, reaction energy (kcal/mol)

C/C(Cl)=N/C(C)(O)CF
CC(=N)Cl.CC(=O)CF	45.4	+9.7
C=C(CF)/N=C(/C)Cl.O	72.2	+16.7
CC(=C/F)/N=C(/C)Cl.O	75.4	+15.3
C.C/C(Cl)=N/C(=O)CF	93.0	+7.5